Computed reactions and barriers (gas phase, electronic energies; relative to separate molecules; products apart, ions in contact)

FC1CN=[N:1]C1.O=c1son(Cl)[c:2]1=S>>O=C1SON(Cl)[C@:2]1([S-])[N+:1]1=NC[C@@H](F)C1
formed N1–C2
barrier 9.5 ± 1.0 kcal/mol; reaction energy 2.4 ± 1.0 kcal/mol

FC1C[N:2]=N[CH2:1]1.O=c1son(Cl)[c:3]1=[S:4]>>O=C1SON(Cl)[C@@:3]1([N:2]1C[C@@H](F)[CH:1]=N1)[SH:4]
broken C1–H5; formed N2–C3, H5–S4
barrier 29.1 ± 1.0 kcal/mol; reaction energy -19.8 ± 1.0 kcal/mol

FC1CN=N[CH2:1]1.o1sc(=[O:2])c(=[S:5])[n:3]1[Cl:4]>>F[C@H]1CN=N[C@@H:1]1[S:5]c1c([OH:2])[s+]o[n:3]1.[Cl-:4]
broken C1–H6, N3–Cl4; formed C1–S5, H6–O2
barrier 43.4 ± 2.2 kcal/mol; reaction energy -16.4 ± 1.0 kcal/mol

* * *

C[N:1]1CNC[CH:2]([Cl:3])[S:4]1>>C[N:1]1CNC[CH:2]1[S:4][Cl:3]
broken N1–S4, C2–Cl3; formed N1–C2, Cl3–S4
barrier 45.6 ± 0.6 kcal/mol; reaction energy -1.8 ± 0.6 kcal/mol

CN1CN[CH2:1][CH:2]([Cl:3])S1>>CN1CN[CH:1]=[CH:2]S1.[ClH:3]
broken C1–H4, C2–Cl3; formed Cl3–H4
barrier 54.9 ± 0.6 kcal/mol; reaction energy 12.1 ± 0.6 kcal/mol

C[N:1]1CNC[CH:2](Cl)S1>>C[NH+:1]1CNC[C-:2](Cl)S1
broken C2–H3; formed N1–H3
barrier 62.8 ± 0.6 kcal/mol; reaction energy 58.9 ± 0.6 kcal/mol

C[N:1]1SC(Cl)C[NH:3][CH2:2]1>>C[NH:1]SC(Cl)C[N:3]=[CH2:2]
broken N1–C2, N3–H4; formed N1–H4
barrier 63.4 ± 0.6 kcal/mol; reaction energy 14.2 ± 0.6 kcal/mol

C[N:1]1[CH2:2]NCC(Cl)[S:3]1>>C/[N:1]=[CH:2]/NCC(Cl)[SH:3]
broken N1–S3, C2–H4; formed S3–H4
barrier 65.6 ± 2.1 kcal/mol; reaction energy -6.0 ± 0.6 kcal/mol

CN1C[NH:1][CH2:2][CH:3](Cl)[S:4]1>>CN(C[N:1]=[CH2:2])[SH+:4][CH-:3]Cl
broken N1–H5, C2–C3; formed S4–H5
barrier 88.4 ± 0.6 kcal/mol; reaction energy 66.7 ± 0.6 kcal/mol

* * *

CCCS[CH:4]=[CH2:3].[SiH2]1C(=[CH2:1])[NH:2]1>>CCCS[CH:4]([CH2:1]C1=[N:2][SiH2]1)[CH3:3]
broken N2–H5; formed C1–C4, H5–C3
barrier 26.5 ± 0.7 kcal/mol; reaction energy -32.6 ± 0.7 kcal/mol

* * *

CC1CCC2=C1[CH2:1][O:2]2>>CC1CCC(=[O:2])C1=[CH2:1]
broken C1–O2
barrier 22.8 ± 0.3 kcal/mol; reaction energy -47.8 ± 0.3 kcal/mol